Computed reactions and their energies (gas phase, electronic energies; products apart; closed-shell steps only; ±0.8 kcal/mol)

CC(O)(P)C[NH2+:1][BH2-:2][C:3]1(Br)C=C1 → Br[CH:3]1C=C1.CC(O)(P)C[NH:1][BH2:2] (fragmentation): broken N1–H4, B2–C3; formed H4–C3; reaction energy 7.7 kcal/mol

O[C:2](C[NH2+][BH2-]C1(Br)C=C1)([CH3:1])[PH2:3] → O[C:2](C[NH2+][BH2-]C1(Br)C=C1)=[PH:3].[CH4:1] (loss of methane): broken C1–C2, P3–H4; formed C1–H4; reaction energy 15.4 kcal/mol


C[C@@H](F)[C@@H](O)[CH2:1][NH:2][OH:3] → C[C@@H](F)[C@@H](O)[CH:1]=[NH:2].[OH2:3] (loss of water): broken C1–H4, N2–O3; formed O3–H4; reaction energy -27.3 kcal/mol